Lowest calculated barriers found (electronic energies, gas phase; products apart; closed-shell steps only)

**CC(C)=NOC(=O)CCl**
- CC(C)=[NH+][O-].O=C=CCl: Ea = 50.2 ± 0.6 kcal/mol; reaction energy 50.7 ± 0.7 kcal/mol
- CC(C)=NO.O=C=CCl: Ea = 75.8 ± 0.6 kcal/mol; reaction energy 39.8 ± 0.6 kcal/mol
- C=C(C)N=O.O=CCCl: Ea = 78.8 ± 0.7 kcal/mol; reaction energy 49.8 ± 0.6 kcal/mol
- CC(C)N=O.O=C=CCl: Ea = 86.8 ± 0.6 kcal/mol; reaction energy 57.9 ± 0.6 kcal/mol
**N#CC(O)/C=N\S**
- N=C1SN=CC1O: Ea = 52.7 ± 0.5 kcal/mol; reaction energy -13.1 ± 0.5 kcal/mol
- OC1[C]NSN=C1: Ea = 54.9 ± 0.5 kcal/mol; reaction energy 28.1 ± 0.5 kcal/mol
- O=C/C=N\S.[C-]#[NH+]: Ea = 60.8 ± 0.5 kcal/mol; reaction energy 30.4 ± 0.5 kcal/mol
- N#C[C@@H]1O[C@@H]1NS: Ea = 76.9 ± 0.5 kcal/mol; reaction energy 10.6 ± 0.5 kcal/mol
**CO[C@@H](C)[C@H](S)SNO**
- COC(C)C=S.ONS: Ea = 42.9 ± 0.7 kcal/mol; reaction energy 25.8 ± 0.6 kcal/mol
- COC(C)C(S)S.N=O: Ea = 64.3 ± 2.1 kcal/mol; reaction energy 25.1 ± 0.6 kcal/mol
- CO/C(C)=C\SNO.S: Ea = 67.4 ± 2.1 kcal/mol; reaction energy 18.3 ± 0.6 kcal/mol  (loss of hydrogen sulfide)
- C=CC(S)SNO.CO: Ea = 71.9 ± 0.6 kcal/mol; reaction energy 21.7 ± 0.6 kcal/mol  (loss of methanol)
**CC(Cl)C1(C(=O)S)CC1**
- CC(Cl)C1(C(O)=S)CC1: Ea = 29.7 ± 0.6 kcal/mol; reaction energy 2.3 ± 0.6 kcal/mol  ([1,3] hydrogen shift)
- CC[C@@]1([C@@H](C)Cl)SC1=O: Ea = 57.0 ± 0.6 kcal/mol; reaction energy 0.9 ± 0.6 kcal/mol
- CC[C@@]1([C@H](C)Cl)SC1=O: Ea = 57.8 ± 0.7 kcal/mol; reaction energy 0.3 ± 0.6 kcal/mol
- C=CC1(C(=O)S)CC1.Cl: Ea = 58.1 ± 0.6 kcal/mol; reaction energy 21.0 ± 0.6 kcal/mol  (loss of hydrogen chloride)
- O=C(S)C1(CCCl)CC1: Ea = 70.9 ± 0.7 kcal/mol; reaction energy 1.1 ± 0.6 kcal/mol
- C[C@@H](Cl)[C@]1(S)CCC1=O: Ea = 72.7 ± 0.6 kcal/mol; reaction energy 1.8 ± 0.6 kcal/mol
**C=C(O)C(=S)N=C=C=CCN**
- NC/C=C1/C#[N+]C([S-])=C(O)C1: Ea = 32.9 ± 0.8 kcal/mol; reaction energy 7.3 ± 2.2 kcal/mol  (ring closure (ring of 6))
**CCC(C)(CO)/C(S)=N/C**
- CC[C@@]1(C)CO[C@]1(S)NC: Ea = 54.1 ± 0.7 kcal/mol; reaction energy 15.9 ± 0.7 kcal/mol
- CCC(C)CO.CN=C=S: Ea = 73.4 ± 0.7 kcal/mol; reaction energy 8.7 ± 0.7 kcal/mol
- C=O.CCC(C)/C(S)=N/C: Ea = 94.4 ± 0.7 kcal/mol; reaction energy 21.5 ± 0.7 kcal/mol  (loss of formaldehyde)